Isomers, calculated energies in kcal/mol (electronic energies, gas phase; best shapes found; from a machine-learned potential)

C/N=C/[C@H](Cl)[C@@H](C)CC=S  0.0
C/N=C/[C@]1(Cl)[C@@H](C)C[C@@H]1S  0.1 ± 0.7
C[C@H]1C[C@@H]2SN(C)C[C@]12Cl  0.2 ± 0.7
CN/C=C(/Cl)C(C)CC=S  3.4 ± 0.7
C[N-]/C=C(/Cl)C(C)CC=[SH+]  44.8 ± 2.1

CCO[SiH](F)S  0.0
CC(F)O[SiH2]S  46.1 ± 0.4
FCCO[SiH2]S  57.5 ± 0.4
FCC[OH+][SiH2][S-]  88.6 ± 0.5

CC(CCOC(=O)O)N=O  0.0
C[C@H]1CCO[C@@](O)(N=O)O1  17.1 ± 0.7
CC(CCO)OC(=O)N=O  20.7 ± 2.1
CC(O)CCOC(=O)N=O  20.8 ± 2.1
C=CC(C)OC(O)(O)N=O  28.7 ± 0.7

C/N=C/S(C)=O  0.0
CO/N=C\SC  10.1 ± 0.4
CS/C=[N+](/C)[O-]  13.3 ± 0.4
CON(C)C=S  13.5 ± 0.4
CSC1ON1C  25.7 ± 0.4